Computed reactions, easiest found (gas phase, electronic energies; products apart; closed-shell steps only)

{
 "reactant": "CS/C(C)=C(/O)CF",
 "reactions_kcal_mol": [
  {
   "product": "C.CC(=S)/C(O)=C/F",
   "reaction_energy": 12,
   "barrier": 65,
   "error": 2,
   "type": "loss of methane"
  },
  {
   "product": "CC(=S)C(C)(O)CF",
   "reaction_energy": -5,
   "barrier": 80,
   "error": 2,
   "type": "[1,3] shift of a group"
  },
  {
   "product": "C.C[S+]=C=C([O-])CF",
   "reaction_energy": 64,
   "barrier": 81,
   "error": 1,
   "type": "loss of methane"
  },
  {
   "product": "C=C([SH+]C)[C-](O)CF",
   "reaction_energy": 76,
   "barrier": 82,
   "error": 1,
   "type": "[1,3] hydrogen shift"
  }
 ]
}